Computed reactions, easiest found (gas phase, electronic energies; products apart)

Reactions of C=C1CCOC(S)(Cl)P1
* C=C1CCOC(=S)P1.Cl, Ea = 114 ± 3 kJ/mol   reaction energy 28 ± 3 kJ/mol
* C=C1CCOC(S)=P1.Cl, Ea = 119 ± 3 kJ/mol   reaction energy 28 ± 3 kJ/mol
* CC(=P)CCOC(=S)Cl, Ea = 151 ± 3 kJ/mol   reaction energy 22 ± 3 kJ/mol
* C=C1CCOC1(S)PCl, Ea = 157 ± 3 kJ/mol   reaction energy -69 ± 3 kJ/mol
* C=C1CCOC([S-])(Cl)[PH2+]1, Ea = 168 ± 3 kJ/mol   reaction energy 110 ± 3 kJ/mol
* C=C(CCO)PC(=S)Cl, Ea = 174 ± 3 kJ/mol   reaction energy 31 ± 3 kJ/mol
* C=C(CCCl)PC(=O)S, Ea = 260 ± 3 kJ/mol   reaction energy -30 ± 3 kJ/mol

Reactions of CCC1=C(C)N(S)OC1
* CCc1conc1C.S, Ea = 125 ± 3 kJ/mol   reaction energy -102 ± 3 kJ/mol
* CCC1(S)CON=C1C, Ea = 129 ± 9 kJ/mol   reaction energy -104 ± 3 kJ/mol
* CCC1CO[N+]([S-])=C1C, Ea = 193 ± 3 kJ/mol   reaction energy -30 ± 3 kJ/mol

Reactions of CCC(F)=C=NC[C@@H]1O[C@H]1O
* CCC(F)=C=NCC(O)C=O, Ea = 170 ± 3 kJ/mol   reaction energy -75 ± 3 kJ/mol
* C=C[C@H](O)O[C@@](F)(C#N)CC, Ea = 190 ± 9 kJ/mol   reaction energy -184 ± 3 kJ/mol
* CCC(F)=C=NCC(O)[C]O, Ea = 249 ± 3 kJ/mol   reaction energy 131 ± 3 kJ/mol
* CCC(F)=C=NCCOC=O, Ea = 325 ± 3 kJ/mol   reaction energy -112 ± 3 kJ/mol
* CCC#C/N=C\[C@@H]1O[C@H]1O.F, Ea = 348 ± 3 kJ/mol   reaction energy 48 ± 3 kJ/mol